Reactions found by calculation (electronic energies, gas phase; reactants and products apart; closed-shell steps only; ±0.03 eV)

CCC1=[N:1][CH:2]1[OH:3].[F:4][CH2:5][SH:6]>>CCC(=[NH:1])[CH:2]=[O:3].[CH2:5]=[S:6].[FH:4]
broken N1–C2, O3–H7, F4–C5, S6–H8; formed N1–H8, H7–F4
Ea = 0.99 eV; reaction energy -0.51 eV

* * *

CO[C:2](C(N)/C([CH3:3])=[N:4]/N)=[CH2:1]>>CO[C@:2]1([CH3:1])[C@H](N)C(=[CH2:3])[N:4]1N
broken C3–H5; formed C1–H5, C2–N4
Ea = 2.56 eV; reaction energy 0.45 eV

C=[C:1]([O:2]C)[CH:3](N)/C(C)=N/N>>C=[C:1]=[C:3](N)/C(C)=N/N.C[OH:2]
broken C1–O2, C3–H4; formed O2–H4
Ea = 3.73 eV; reaction energy 1.14 eV

C=C(OC)C(N)/[C:1](=N/[NH2:3])[CH3:2]>>C=C(OC)C(N)[C:1]#[N+][NH-:3].[CH4:2]
broken C1–C2, N3–H4; formed C2–H4
Ea = 3.89 eV; reaction energy 1.95 eV

C=[C:1](C(N)/C(C)=N/N)[O:2][CH3:3]>>C=[CH:1]C(N)/C(C)=N/N.[O:2]=[CH2:3]
broken C1–O2, C3–H4; formed C1–H4
Ea = 4.53 eV; reaction energy 0.70 eV

C=C(OC)[CH:1]([NH2:2])/[C:3](C)=N/N>>C/[CH:3]=N\N.C=C(OC)[CH:1]=[NH:2]
broken C1–C3, N2–H4; formed C3–H4
Ea = 4.58 eV; reaction energy 0.97 eV